Computed reactions and their energies (gas phase, no zero-point energy; relative to separate molecules; products in contact; closed-shell steps only)

CS/[CH:1]=[CH:2]\N(C)C.O[NH2:3]>>CS[CH2:1][CH:2](N(C)C)[NH:3]O
broken N3–H4; formed C1–H4, C2–N3
ΔE = -19 ± 1 kcal/mol

CS/C=[CH:1]\N(C)C.O[NH2:2]>>C/[S+]=C/[CH2:1]N(C)C.O[NH-:2]
broken N2–H3; formed C1–H3
ΔE = 42 ± 2 kcal/mol